Computed reactions, easiest found (gas phase, no zero-point energy; reactants and products apart; ±0.6 kcal/mol)

Reactant: C=[N+]=[N-].CC(=C=O)CF
Product: C/C(CF)=C1\N=NCO1
Barrier: 18.7 kcal/mol
Reaction energy: -29.1 kcal/mol

Reactant: C=[N+]=[N-].CC(=C=O)CF
Product: CC1(CF)CN=NC1=O
Barrier: 26.9 kcal/mol
Reaction energy: -42.6 kcal/mol

Reactant: C=[N+]=[N-].CC(=C=O)CF
Product: C=N/N=C(\C)CF.[C-]#[O+]
Barrier: 30.0 kcal/mol
Reaction energy: -24.6 kcal/mol